Easiest reactions found, calculated (electronic energies, gas phase; reactants and products apart; closed-shell steps only)

reaction, reaction energy, barrier (kcal/mol)
CC[C@@H]1NC[C@H]1N>>CC[C-]1NCC1[NH3+]  +76.1 ± 0.5  77.2 ± 0.5
CSC1C=NO1.N#CCC#N>>CSC1=CN(C(=N)CC#N)O1  -4.5 ± 0.8  38.3 ± 0.8
CSC1C=NO1.N#CCC#N>>CSC1C=NO1.N#CC=C=N  +18.8 ± 0.8  45.4 ± 0.8
O=COC1=CCNN1>>O=CC1CNNC1=O  -15.9 ± 0.6  43.2 ± 0.6
O=COC1=CCNN1>>C=O.[O-]C1=CC[NH+]=N1  +45.5 ± 0.6  65.3 ± 2.1
O=COC1=CCNN1>>C1=CCNN=1.O=CO  +62.3 ± 0.6  72.8 ± 0.6
C[C@@]1(O)N[C@H]1F.S=CC(S)SS>>C[C@]1(O)[C@H](F)N1SC[C@H](S)SS  -14.3 ± 0.9  47.8 ± 0.8
C/C=C(/C)C#N.CCC(N)NS>>C[C@H]([C@H](C)[C@H](C)C#N)[C@@H](N)NS  -16.2 ± 0.8  88.6 ± 0.9
C=C(CC)C1(CBr)CO1>>C=C(CC)C(C=O)CBr  -19.5 ± 0.6  51.2 ± 2.1
C=C(CC)C1(CBr)CO1>>C=C(CC)/C(=C\Br)CO  -7.9 ± 0.6  59.7 ± 0.6
C=C(CC)C1(CBr)CO1>>C=C(CC)/C(=C/Br)CO  -9.6 ± 0.6  60.3 ± 0.6